Isomers, calculated energies in kcal/mol (gas phase, no zero-point energy; best shapes found)

Oc1ccsc1Cl  0.0
O=C1C=CC1(S)Cl  29.9 ± 0.5
OC1=C[C@@H]2S[C@]12Cl  52.8 ± 0.5
[OH+]=C=C/C=C(/[S-])Cl  75.4 ± 0.5

O=C=C/C=N/[SiH3]  0.0
O=C=C=CN[SiH3]  4.5 ± 0.4
OC=C=C=N[SiH3]  20.6 ± 0.4
OC#C/C=N/[SiH3]  35.8 ± 0.4

N#CC(=O)C1=NCCN1  0.0
C/C=N\C(=N)C(=O)C#N  12.8 ± 0.6
N#C/C([O-])=C1/NCC=[NH+]1  25.1 ± 0.7
N#C/C([O-])=C1\N=CC[NH2+]1  29.1 ± 0.6
N=C=C([O-])C1=[NH+]CC=N1  46.3 ± 2.1

C=C/C(N)=C(\F)C#N  0.0
C=CC(=N)C(F)C#N  4.5 ± 0.6
C=C=C(N)C(F)C#N  20.5 ± 0.6
C=C=C1NC(=N)C1F  34.9 ± 0.6
NC#CCN=C=CF  59.9 ± 0.6
C=[C-]/C([NH3+])=C(/F)C#N  71.9 ± 0.6
NC1=C2CN=C2C1F  77.4 ± 0.6

N#CC(=S)C1CN1  0.0
C1=C=NSCNC=1  34.8 ± 2.1
SN=C=C=C1CN1  55.7 ± 2.1
S=NC#CC1CN1  59.3 ± 2.1
C=[NH+]C=C=C=N[S-]  59.5 ± 2.1

N[C@@H]1NC=C[C@@]1(N)F  0.0
C=C1N[C@@H](N)[C@]1(N)F  18.0 ± 0.6
C#CC(N)(F)C(N)N  31.1 ± 0.6